[1,3] hydrogen shift: 6 computed examples (gas phase, no zero-point energy; closed-shell steps only; from a machine-learned potential, ±3 kJ/mol)

barrier, reaction energy in kJ/mol
CC(C)(O)/N=C(\N)NO>>CC(C)(O)N/C(N)=N/O  201  -31
CC(C)(C)/[NH+]=C/C(N)=O>>CC(C)(C)[NH+]=C=C([NH3+])[O-]  300  212
C=C(N)CC(C)=S>>CC(=N)CC(C)=S  271  -13
CC(=O)Nc1c[n+](C)[c-]n1C>>C=C(O)Nc1c[n+](C)[c-]n1C  288  103
C/C(=C\CS)N(CN)CS>>C/C(=C\CS)[NH+](CN)C[S-]  145  91
C=C([C@@H](C#N)N=O)[C@H](C)CC>>C=C(/C(C#N)=N/O)C(C)CC  260  -89